Lowest calculated barriers found (electronic energies, gas phase; from a machine-learned potential)

Reactant: CC(C)(C)[C@@H]1[C@@H]2C=C[C@@H]21
Product: CC(C)(C)C1C=CC=C1
Reaction energy: -208 ± 2 kJ/mol
Barrier: 102 ± 9 kJ/mol